Calculated reactions and barriers (gas phase, electronic energies; products apart; closed-shell steps only; ±2 kJ/mol)

C[N:2]1CO[SiH2]CC=C1[CH3:1]>>C[NH+:2]1CO[SiH2]C[CH-]C1=[CH2:1]
broken C1-H3; formed N2-H3
activation energy 310 kJ/mol, ΔE = 252 kJ/mol

CC1=CC[SiH2][O:1][CH2:2][N:3]1[CH3:4]>>C/C(=C/C[SiH2][O:1][CH3:4])[N:3]=[CH2:2]
broken O1-C2, N3-C4; formed O1-C4
activation energy 397 kJ/mol, ΔE = 62 kJ/mol

CN=C=[C:1]=C(SC)[SH:2]>>CN=C=[CH:1]C(SC)=[S:2]
broken S2-H3; formed C1-H3
activation energy 129 kJ/mol, ΔE = -97 kJ/mol

CSC(=C=C=[N:1]C)[SH:2]>>CSC(C#C[NH:1]C)=[S:2]
broken S2-H3; formed N1-H3
activation energy 133 kJ/mol, ΔE = -19 kJ/mol

CN=C=C=[C:1]([SH:2])[S:3]C>>CN=C=C=[C:1]=[S:2].C[SH:3]
broken C1-S3, S2-H4; formed S3-H4
activation energy 161 kJ/mol, ΔE = 30 kJ/mol

CN=[C:1]=C=[C:2](S)[S:3][CH3:4]>>C/N=[CH:1]\C#[C:2]S.[S:3]=[CH2:4]
broken C2-S3, C4-H5; formed C1-H5
activation energy 196 kJ/mol, ΔE = 120 kJ/mol

C[N:1]=C=C=C(S)[S:2][CH3:3]>>C[N:1](C#CC(S)=[S:2])[CH3:3]
broken S2-C3; formed N1-C3
activation energy 317 kJ/mol, ΔE = -2 kJ/mol